Computed reactions, easiest found (electronic energies, gas phase; reactants and products apart)

# CCOC1=C(CC)CCC=N1

| product | barrier (kcal/mol) | reaction energy (kcal/mol) | kind |
|---|---|---|---|
| CCOC1=NC=CCC1CC | 38.2 ± 0.8 | -10.2 ± 0.8 | [1,5] hydrogen shift |
| CCOC1=NCCC=C1CC | 40.9 ± 0.8 | -10.4 ± 0.8 | [1,5] hydrogen shift |
| C=C.CCC1CCC=NC1=O | 45.9 ± 0.8 | 6.5 ± 0.8 | loss of ethylene |
| CC=O.CCC1=C=NCCC1 | 77.9 ± 0.8 | 47.9 ± 0.8 | loss of acetaldehyde |

# CNCC(C)(N)N=O

| product | barrier (kcal/mol) | reaction energy (kcal/mol) | kind |
|---|---|---|---|
| C/C(N)=N\O.C=NC | 29.4 ± 0.6 | 1.8 ± 0.6 |  |
| CN1CC(C)(N)[NH+]1[O-] | 48.1 ± 2.1 | 26.0 ± 0.6 |  |

# CC(S)(CO)ON=S

| product | barrier (kcal/mol) | reaction energy (kcal/mol) | kind |
|---|---|---|---|
| CC(=S)CO.O=NS | 30.4 ± 0.6 | 10.7 ± 0.6 |  |
| CC(=O)CO.S=NS | 33.9 ± 0.6 | -11.6 ± 2.1 |  |
| C/C(S)=C/O.O=NS | 37.4 ± 0.6 | 9.6 ± 0.6 |  |
| C=C(S)CO.O=NS | 39.4 ± 0.6 | 16.8 ± 0.6 |  |
| CC(O)(S)CON=S | 48.3 ± 0.7 | 0.5 ± 0.6 |  |

# C=C/C=C(/C)C#CF

| product | barrier (kcal/mol) | reaction energy (kcal/mol) | kind |
|---|---|---|---|
| CC1=C=C(F)CC=C1 | 28.6 ± 0.6 | -8.3 ± 0.6 | ring closure (ring of 6) |

# C/N=C1\C(=C\Cl)CC1N

| product | barrier (kcal/mol) | reaction energy (kcal/mol) | kind |
|---|---|---|---|
| C=NC1=C(CCl)CC1N | 38.7 ± 0.7 | 1.5 ± 0.6 | [1,5] hydrogen shift |

# CCSC(=O)S.N[SiH2]NCO

| product | barrier (kcal/mol) | reaction energy (kcal/mol) | kind |
|---|---|---|---|
| CCSC(=O)OCN[SiH2]N.S | 44.5 ± 0.8 | -7.5 ± 0.8 |  |